Loss of hydrogen chloride, calculated barrier and reaction energy (gas phase, electronic energies; products apart; closed-shell steps only; machine-learned potential, ±0.6 kcal/mol)

(barrier, reaction energy; kcal/mol)
C/N=C(\CCl)C(S)NC → C=NC(S)/C(C)=N/C.Cl: 69, 12
Cl[C@H]1[C@@H]2OCO[C@]12Br → BrC12C=C1OCO2.Cl: 96, 59
CCC1=C(O)C1(C)Cl → C/C=C1C(C)=C/1O.Cl: 26, 25
C#C[C@H]1CC[C@]1(Cl)CC → C#CC1CC/C1=C/C.Cl: 55, 22
O=C1OC[C@H](Cl)[C@H]1Br → Cl.O=C1OC=CC1Br: 65, 17
O=C1[C@@H](CCl)CC[C@H]1CF → C=C1CCC(CF)C1=O.Cl: 62, 16
C=C[C@H]1COC(=O)[C@H]1CCl → C=CC1COC(=O)C1=C.Cl: 61, 17
O=C[C@H]1COC(=O)[C@@H]1Cl → Cl.O=CC1=CC(=O)OC1: 60, 7
O=C1CC(Cl)CO1 → Cl.O=C1C=CCO1: 59, 14
C/C=C(\O)C(Cl)NO → C/C=C(O)/C=N/O.Cl: 19, 0
ONC1(Cl)CCSN1 → Cl.ONC1=NSCC1: 49, 4
O=C=C1OCC1CCl → C=C1COC1=C=O.Cl: 67, 18
O=C(O)[C@H]1C(=O)OC[C@@H]1Cl → Cl.O=C(O)C1C=COC1=O: 68, 18
CC(CCl)COC(C)(F)F → C=C(C)COC(C)(F)F.Cl: 64, 18
C#CC[C@H]1COC(=O)[C@@H]1CCl → C#CCC1COC(=O)C1=C.Cl: 62, 18